Isomers, calculated energies in kcal/mol (gas phase, electronic energies; best shapes found; ±0.6 kcal/mol)

isomer,energy
CC(=O)NCC(N)=O,0
CC(=O)NCC(=N)O,12
CC1(O)N=C(O)CN1,24
CC(=O)OC(=N)CN,25
C=C(O)NCC(=N)O,38

isomer,energy
CCC(CC(=N)N)C(=O)O,0
CCC(C)(C(=N)N)C(=O)O,2
CCC(CC(=N)N)=C(O)O,20
CCC1(C(=O)O)CC1(N)N,21
CC[C@]12C[C@@]1(N)NC2(O)O,49

isomer,energy
C=NC1(CC)SC1=N,0
CC/C(C#[N+][S-])=N/C,6
C/C=C(\NC)C1=NS1,18
CC/C(=N/C)C1=NS1,19
C=NC(=C=NS)CC,22

isomer,energy
CC1C=C(O)PNC1,0
CC(C=N)CC(O)=P,12
CC1C=C([O-])[PH2]=[NH+]C1,28

isomer,energy
O=C1CCC(=O)C1,0
O=CC1CCC1=O,24
O=C1CC=C1CO,36
O=C1CCC12CO2,47
OC1=CCC12CO2,60

isomer,energy
FC(F)(F)C1CN=NN1,0
[N-]=[N+]=CC(N)C(F)(F)F,6
FC(F)(F)C1C=[NH+][N-]N1,31